Lowest calculated barriers found (gas phase, no zero-point energy; products in contact; ±1.5 kJ/mol)

{
 "reactant": "C=C([O-])CBr",
 "reactions_kj_mol": [
  {
   "product": "O=C1CC1.[Br-]",
   "barrier": 72,
   "reaction_energy": -28,
   "type": "loss of bromide"
  },
  {
   "product": "C=C(O)[CH-]Br",
   "barrier": 183,
   "reaction_energy": 113,
   "type": "[1,3] hydrogen shift"
  },
  {
   "product": "C/C([O-])=C/Br",
   "barrier": 221,
   "reaction_energy": -6,
   "type": "[1,3] hydrogen shift"
  },
  {
   "product": "[CH-]=C(O)CBr",
   "barrier": 260,
   "reaction_energy": 163,
   "type": "[1,3] hydrogen shift"
  }
 ]
}